Addition, calculated (gas phase, no zero-point energy; relative to separate molecules; closed-shell steps only)

(reaction energy, barrier; kJ/mol)
C1=CCC=C1.CS(=O)(=O)CC=O → CS(=O)(=O)/C=C/OC1CC=CC1: -34 ± 4, 165 ± 4
F.N#Cc1ccc(CC=O)cc1 → N#CC1=CC=C(CC=O)C(F)C1: 74 ± 4, 260 ± 4
CC(=O)CF.CN(C)C → C[C@H]([O-])[C@@H](F)[N+](C)(C)C: 134 ± 3, 256 ± 3
BO.C=CCC(C)=O → BOCCCC(C)=O: -64 ± 2, 235 ± 2
CC#CC(C)=O.S → CC#CC(C)(O)S: -29 ± 2, 160 ± 2
C=C(F)C(C)C.C=C(N)C(=O)F → CC(C)=C(F)CC(C)(N)C(=O)F: -85 ± 4, 131 ± 4
CC(=O)OCC=O.F → CC(=O)OCC(O)F: -57 ± 2, 143 ± 2
Br.O=CCc1cccs1 → O=CC[C@H]1C=C[C@H](Br)S1: 3 ± 3, 126 ± 3
CC1(F)CNP1.N=C=C(S)C=N → CC1(F)CNP1C(S)(C=N)C=N: -128 ± 4, 135 ± 4
CCCC=O.CN → CCCC(O)NC: -53 ± 2, 110 ± 2
CC(=O)O.O=CCCC(=O)O → CC(=O)OC(O)CCC(=O)O: -49 ± 2, 36 ± 2
O=CCF.c1c[nH]cn1 → O=C(CF)C1N=CCN1: -2 ± 3, 220 ± 3
COc1ccc(C(C)=O)cc1.O=[O+][O-] → COc1ccc(C(=O)COOO)cc1: -164 ± 2, 113 ± 9
CC(C)=O.CO → CC(C)(O)CO: -61 ± 1, 334 ± 1
CC=O.F → CC(O)F: -50 ± 1, 140 ± 1
C1=CCC=C1.O=CC[SiH3] → OC(C[SiH3])C1C=CC=C1: -53 ± 3, 118 ± 3
C=P.O=CCC(=O)O → CPOC(=O)CC=O: -139 ± 2, 55 ± 2
CB/C(C)=C\P.O=C1C=CC1 → CB(OC1=CCC1)/C(C)=C\P: -212 ± 3, 150 ± 3
C=CCCC=O.c1c[nH]cn1 → CC(CCC=O)n1ccnc1: -99 ± 3, 267 ± 3
O=CCc1ccc(Cl)cc1.S → O=CC[C@@H]1C=C[C@](S)(Cl)C=C1: 66 ± 3, 226 ± 3
C=P.CC(=O)CCl → CPO/C(C)=C/Cl: -98 ± 2, 97 ± 2
CC1(C)C2=CC21.CC1[SiH2]C1=N → CC1=C(NC2[C@H]3[C@H]2C3(C)C)[SiH2]1: -247 ± 3, 62 ± 3
CC(=O)C(C)(C)C.c1ccncc1 → C=C(OC1CC=CC=N1)C(C)(C)C: 107 ± 4, 260 ± 4
CCCC=O.CS → CCCC(O)SC: -61 ± 2, 146 ± 2
O=CSC#CBr.OC1=C(S)CC1 → OC1=C(SC(O)SC#CBr)CC1: -50 ± 4, 134 ± 4